Computed reactions, easiest found (electronic energies, gas phase; reactants and products apart; closed-shell steps only; ±0.6 kcal/mol)

C#CC(F)F.CP(C)C

| product | reaction energy (kcal/mol) | barrier (kcal/mol) |
|---|---|---|
| C.CP(C)C#CC(F)F | -9.3 | 88.5 |